[4+2] cycloaddition, calculated (gas phase, no zero-point energy; relative to separate molecules; from a machine-learned potential, ±0.8 kcal/mol)

(reaction energy; kcal/mol)
C=C1PCC1=S.CC(C=N)C=O | C[C@@H](C=O)[C@H]1NCC2=C(CP2)S1 | -32.5
C=C(C)NCl.C=C(O)C(=C)Cl | CC1(NCl)CCC(Cl)=C(O)C1 | -48.1
C=C1N/C1=C\C.S=C=C1C=CO1 | C/C=C1\N[C@@]12C[C@@H]1C=C(O1)C2=S | -30.3
CNN1CC=N1.N=CC(=S)Cl | CNN1CC2NC=C(Cl)SN21 | -23.1
C=C1PCC1=S.CC(C=N)C=O | C[C@@H](C=N)[C@H]1CC2=C(CP2)SO1 | -16.2
C#C/C=C/CO.C=C(CCl)PC | CP[C@@]1(CCl)CC=C=C[C@@H]1CO | -13.7
C#C/C=C/CO.C=C(CCl)PC | CP[C@@]1(CCl)C=C=C[C@H](CO)C1 | -17.6
C#C/C=C/CO.C=C(CCl)PC | CP[C@@]1(CCl)CC=C=C[C@H]1CO | -15.4
C/C(C=S)=C/N.NC#CC(=O)S | C[C@@]1(C=S)C(N)=C=C(S)O[C@@H]1N | 3.6
C=C1CCC=N1.PC(S)/C=C/Br | P[C@@H](S)[C@H]1[C@@H]2CCC(=N2)C[C@@H]1Br | 4.2